Easiest reactions found, calculated (gas phase, no zero-point energy; relative to separate molecules; products apart, ions in contact; closed-shell steps only)

reaction, reaction energy, barrier (kcal/mol)
CC[C@@]1(SC)[C@H](C)N1C>>C=N[C@@H](C)[C@@H](CC)SC  -12.5 ± 0.6  62.2 ± 2.1
CC[C@@]1(SC)[C@H](C)N1C>>C/C=C1\C(C)N1C.CS  29.9 ± 0.6  67.5 ± 0.7
CC[C@@]1(SC)[C@H](C)N1C>>C=CC(CC)(NC)SC  -6.1 ± 0.6  68.0 ± 0.6
C[BH2-][NH2+]COc1ccccc1>>C=[NH+][BH2-]C.O=C1C=CC=CC1  35.1 ± 0.8  54.5 ± 0.8
CCCOCN>>C=N.CCCO  19.4 ± 0.4  59.4 ± 0.4
CCCOCN>>CCC=O.CN  9.4 ± 0.4  69.3 ± 0.5
CCCOCN>>C=CC.NCO  15.8 ± 0.4  74.3 ± 0.4
CCCOCN>>CCC.NC=O  -11.3 ± 0.4  88.6 ± 0.5
CCCOCN>>NCCCCO  -1.6 ± 0.4  98.3 ± 0.4
CCCOCN>>CC(C)OCN  -2.6 ± 0.4  100.3 ± 0.4
CCC(C)(O)C(=O)ON>>CC[C@@]1(C)O[C@]1(O)ON  28.8 ± 0.6  56.5 ± 0.6
CCC(C)(O)C(=O)ON>>C/C=C(\C)C(=O)ON.O  13.0 ± 0.6  75.2 ± 0.6
N=C(N)CS.O=C(S)C(O)F>>NC(=[NH2+])CS.O=C([S-])C(O)F  -14.8 ± 0.8  -6.5 ± 0.8
N=C(N)CS.O=C(S)C(O)F>>N=C(N)CS[C@@](O)(S)[C@H](O)F  -6.3 ± 0.8  41.7 ± 0.8
S=C=C=NN1CC1>>N#CC(=S)N1CC1  -54.3 ± 2.1  36.1 ± 2.1